Easiest reactions found, calculated (electronic energies, gas phase; products apart; closed-shell steps only; from a machine-learned potential)

{
  "reactant": "C[C@@H](Cl)[C@](C)(N)[C@@H](N)F",
  "reactions_ev": [
    {
      "product": "C[C@@H](Cl)[C@](C)(N)C=N.F",
      "barrier": 1.79,
      "reaction_energy": 0.69,
      "error": 0.03,
      "type": "loss of hydrogen fluoride"
    },
    {
      "product": "C=C([C@@H](N)F)[C@@H](C)Cl.N",
      "barrier": 3.32,
      "reaction_energy": 0.8,
      "error": 0.03,
      "type": "loss of ammonia"
    },
    {
      "product": "CC(=N)C(N)F.CCCl",
      "barrier": 4.38,
      "reaction_energy": 0.79,
      "error": 0.03
    },
    {
      "product": "C[C@H](F)C(N)(N)[C@@H](C)Cl",
      "barrier": 5.28,
      "reaction_energy": 0.03,
      "error": 0.03
    }
  ]
}
{
  "reactant": "C[C@@H](C1=CCCN=C1)[C@H]1CN1",
  "reactions_ev": [
    {
      "product": "C[C@@H](C1=CN=CCC1)[C@H]1CN1",
      "barrier": 2.02,
      "reaction_energy": 0.01,
      "error": 0.03,
      "type": "[1,5] hydrogen shift"
    },
    {
      "product": "C[C@@H](C1=CNCC=C1)[C@H]1CN1",
      "barrier": 2.12,
      "reaction_energy": 0.11,
      "error": 0.03,
      "type": "[1,5] hydrogen shift"
    },
    {
      "product": "[CH2-]/[NH+]=C\\C(C)C1=CCCN=C1",
      "barrier": 2.19,
      "reaction_energy": 0.85,
      "error": 0.04,
      "type": "ring opening"
    },
    {
      "product": "CC(CC=N)C1=CCCN=C1",
      "barrier": 2.74,
      "reaction_energy": -0.67,
      "error": 0.09
    },
    {
      "product": "C/N=C/C(C)C1=CCCN=C1",
      "barrier": 2.93,
      "reaction_energy": -0.51,
      "error": 0.03
    },
    {
      "product": "C[C@@H]([C@@H]1[C@H]2CC=N[C@H]21)[C@H]1CN1",
      "barrier": 2.95,
      "reaction_energy": 0.39,
      "error": 0.03
    },
    {
      "product": "C[C@@H]1[C@H]2CN2[C@]12C=NCCC2",
      "barrier": 3.87,
      "reaction_energy": 0.44,
      "error": 0.03
    }
  ]
}
{
  "reactant": "CBC(=C=S)C(C)(C)CBr",
  "reactions_ev": [
    {
      "product": "C=C(C)CBr.CBC#CS",
      "barrier": 2.23,
      "reaction_energy": 1.66,
      "error": 0.03
    },
    {
      "product": "CBC#CS.CC(C)=CBr",
      "barrier": 2.37,
      "reaction_energy": 1.65,
      "error": 0.03
    },
    {
      "product": "CB(Br)C(=C=S)C(C)(C)C",
      "barrier": 2.5,
      "reaction_energy": -1.36,
      "error": 0.03
    },
    {
      "product": "CB[C@@]1(C=S)C[C@@]1(C)CBr",
      "barrier": 2.72,
      "reaction_energy": 0.65,
      "error": 0.09
    },
    {
      "product": "C[BH-]1[S+]=CC12CC2(C)CBr",
      "barrier": 2.73,
      "reaction_energy": 0.72,
      "error": 0.09
    },
    {
      "product": "CB/C(C(C)=S)=C(\\C)CBr",
      "barrier": 3.36,
      "reaction_energy": 0.2,
      "error": 0.03,
      "type": "[1,3] shift of a group"
    }
  ]
}
{
  "reactant": "CCC(O)(S)PC",
  "reactions_ev": [
    {
      "product": "CCC(=S)PC.O",
      "barrier": 1.68,
      "reaction_energy": 0.29,
      "error": 0.02,
      "type": "loss of water"
    },
    {
      "product": "CCC(=O)PC.S",
      "barrier": 1.85,
      "reaction_energy": 0.29,
      "error": 0.02,
      "type": "loss of hydrogen sulfide"
    },
    {
      "product": "CC/C(S)=P\\C.O",
      "barrier": 2.39,
      "reaction_energy": 0.42,
      "error": 0.02,
      "type": "loss of water"
    },
    {
      "product": "CC.CPC(O)=S",
      "barrier": 3.16,
      "reaction_energy": 0.29,
      "error": 0.02,
      "type": "loss of ethane"
    }
  ]
}
{
  "reactant": "CC#CSC(=O)N(C)NC",
  "reactions_ev": [
    {
      "product": "C=N.CC#CS/C(O)=N/C",
      "barrier": 2.66,
      "reaction_energy": 0.77,
      "error": 0.03
    }
  ]
}
{
  "reactant": "CP1N=NSC1(C)F",
  "reactions_ev": [
    {
      "product": "C=C1SN=NP1C.F",
      "barrier": 2.07,
      "reaction_energy": 0.48,
      "error": 0.02,
      "type": "loss of hydrogen fluoride"
    }
  ]
}
{
  "reactant": "CC1=NCNN=C1Cl",
  "reactions_ev": [
    {
      "product": "C=N/C(C)=C(/Cl)N=N",
      "barrier": 1.51,
      "reaction_energy": 1.13,
      "error": 0.02,
      "type": "ring opening"
    },
    {
      "product": "CC1=N[CH-][NH+]=NC1Cl",
      "barrier": 1.59,
      "reaction_energy": 0.2,
      "error": 0.02,
      "type": "hydrogen shift"
    },
    {
      "product": "CC1=C(Cl)N=NCN1",
      "barrier": 2.37,
      "reaction_energy": 0.34,
      "error": 0.03,
      "type": "[1,5] hydrogen shift"
    },
    {
      "product": "CC1=C(Cl)NNC=N1",
      "barrier": 2.38,
      "reaction_energy": 0.32,
      "error": 0.03,
      "type": "[1,5] hydrogen shift"
    },
    {
      "product": "C=C1NCNN=C1Cl",
      "barrier": 3.02,
      "reaction_energy": 0.3,
      "error": 0.02,
      "type": "[1,3] hydrogen shift"
    },
    {
      "product": "C=[NH+][N-]C1(Cl)N=C1C",
      "barrier": 3.42,
      "reaction_energy": 2.35,
      "error": 0.09,
      "type": "[1,4] shift of a group"
    }
  ]
}
{
  "reactant": "C#COC(=C)CCS",
  "reactions_ev": [
    {
      "product": "C=C1CCSC[C]O1",
      "barrier": 1.91,
      "reaction_energy": 0.4,
      "error": 0.03
    },
    {
      "product": "C=C=CCS.C=C=O",
      "barrier": 1.99,
      "reaction_energy": -0.13,
      "error": 0.02,
      "type": "loss of ketene"
    },
    {
      "product": "C=C1CC(S)C(=C)O1",
      "barrier": 2.85,
      "reaction_energy": -1.94,
      "error": 0.09
    },
    {
      "product": "C#COC(=C)C.C=S",
      "barrier": 3.67,
      "reaction_energy": 1.11,
      "error": 0.02
    }
  ]
}
{
  "reactant": "C=CCC1=CCN1",
  "reactions_ev": [
    {
      "product": "C=CCC(=N)C=C",
      "barrier": 1.33,
      "reaction_energy": -0.87,
      "error": 0.02,
      "type": "ring opening"
    },
    {
      "product": "C[C@@H]1C[C@]12C=CN2",
      "barrier": 2.55,
      "reaction_energy": 0.4,
      "error": 0.03
    },
    {
      "product": "C#C.C=C1CCN1",
      "barrier": 2.9,
      "reaction_energy": 1.46,
      "error": 0.02,
      "type": "loss of acetylene"
    },
    {
      "product": "C1CC2=NCC2C1",
      "barrier": 2.96,
      "reaction_energy": -0.58,
      "error": 0.09
    }
  ]
}
{
  "reactant": "C[Si@@H](SN)[C@@H]1C=C1CN",
  "reactions_ev": [
    {
      "product": "C[Si@@H]([NH2+][S-])[C@@H]1C=C1CN",
      "barrier": 0.85,
      "reaction_energy": 0.41,
      "error": 0.03,
      "type": "[1,2] shift of a group"
    },
    {
      "product": "C[Si@]1(SN)[C@@H]2C[C@@]21CN",
      "barrier": 2.02,
      "reaction_energy": -0.62,
      "error": 0.03
    },
    {
      "product": "C[SiH2]SN.NC=C1C=C1",
      "barrier": 2.87,
      "reaction_energy": 1.64,
      "error": 0.03
    },
    {
      "product": "C=C(N)/C=C/[SiH](C)SN",
      "barrier": 3.12,
      "reaction_energy": -1.81,
      "error": 0.09
    },
    {
      "product": "C=C1C=C1[SiH](C)SN.N",
      "barrier": 3.13,
      "reaction_energy": 0.51,
      "error": 0.03,
      "type": "loss of ammonia"
    },
    {
      "product": "C[Si@@H](SN)[C@@H]1C[C@]12CN2",
      "barrier": 3.3,
      "reaction_energy": -0.28,
      "error": 0.03
    }
  ]
}
{
  "reactant": "CC(=O)C(O)(S)N(C)N",
  "reactions_ev": [
    {
      "product": "CC(=O)C(=S)N(C)N.O",
      "barrier": 1.59,
      "reaction_energy": 0.08,
      "error": 0.03,
      "type": "loss of water"
    },
    {
      "product": "CN(N)[C@@]1(S)O[C@]1(C)O",
      "barrier": 2.18,
      "reaction_energy": 0.76,
      "error": 0.03
    }
  ]
}
{
  "reactant": "CCCC12N=[PH]1C2CC",
  "reactions_ev": [
    {
      "product": "CC/C=C(/CCC)N=P",
      "barrier": 1.34,
      "reaction_energy": 0.42,
      "error": 0.03
    },
    {
      "product": "CCC=P.CCCC#N",
      "barrier": 2.98,
      "reaction_energy": 0.53,
      "error": 0.03
    }
  ]
}